Easiest reactions found, calculated (electronic energies, gas phase)

reaction, reaction energy, barrier (kJ/mol)
C/C=C(F)/C(N)=C/S>>C/C=C(\F)C(=N)CS,+1 ± 2,156 ± 2
C/C=C(F)/C(N)=C/S>>C[C@H]1C(F)=C(N)[C@@H]1S,+41 ± 2,160 ± 2
C/C=C(F)/C(N)=C/S>>CC/C(F)=C(/N)C=S,-12 ± 2,242 ± 2
C/C=C(F)/C(N)=C/S>>CC/C(F)=C(\[NH-])C=[SH+],+196 ± 9,276 ± 3